Isomers by computed energy, kcal/mol (gas phase, electronic energies; best shapes found; from a machine-learned potential)

CC1=NCCC(=O)C1  0.0
CC1=NCC=C(O)C1  7.8 ± 0.6
C=C1CC(O)=CCN1  16.4 ± 0.6
CC(C)=NCC=C=O  26.2 ± 0.6
C[C@H]1C=C(O)[C@@H]2CN12  32.6 ± 0.6
C=C1C[C@H](O)[C@@H]2CN12  37.1 ± 0.6

---

C/C(C#[S+])=C/BN=[N-]  0.0
CC1=CBN=NC1=S  12.2 ± 2.1
Cc1cb[nH+]nc1[S-]  22.8 ± 2.1

---

O=C=NC1=NNCC1  0.0
N#CN1NCCC1=O  11.2 ± 0.6
N#COC1=NNCC1  30.1 ± 0.6
N#COC1CCN=N1  32.0 ± 0.6
C=[NH+][N-]C(=C)OC#N  63.0 ± 0.6
N#COC1=CC[NH2+][N-]1  66.4 ± 0.6

---

CSC1CCCC1=N  0.0
C=CC(SC)C(=C)N  20.7 ± 0.6
C=C[C@]1(SC)C[C@@H]1N  30.8 ± 0.6

---

C[C@]1(O)C(=O)C[C@@]1(F)CN  0.0
C/C(O)=C(/O)C/C(F)=C/N  3.9 ± 0.7
C[C@]1(O)C(O)=C[C@@]1(F)CN  9.0 ± 0.7
C[C@]12O[C@@]1(O)C[C@@]2(F)CN  21.6 ± 0.7

---

CC1=C(C)C(C)OC1=N  0.0
C/C(C#N)=C(\C)C(C)O  12.6 ± 0.6
C=C/C(C)=C(/C)C(=N)O  22.7 ± 0.6
CC(=O)C(C)C(C)=C=N  26.4 ± 0.6
C/C=C(\C)C(C)OC#N  29.7 ± 0.6